Computed reactions, easiest found (electronic energies, gas phase; closed-shell steps only)

Start: CCC1=CC(=N)C(C)O1

| product | barrier (kcal/mol) | reaction energy (kcal/mol) |
|---|---|---|
| CCC1=C=C(N)C(C)O1 | 76.5 ± 0.6 | 43.5 ± 0.6 |
| CCc1cc(N)c(C)o1 | 79.6 ± 0.6 | -2.8 ± 0.6 |
| C=CC(=N)CC(=O)CC | 79.7 ± 0.7 | 8.9 ± 0.6 |
| CCO/C(=C\C#N)CC | 99.2 ± 0.7 | 8.0 ± 0.6 |
| C=C(CC)OC(C)C#N | 105.2 ± 0.6 | 13.0 ± 0.6 |
| CC/C=C/C(=N)C(C)=O | 105.8 ± 2.1 | 8.5 ± 0.6 |

* * *

Start: C#C/N=C1/COCCC1=C

| product | barrier (kcal/mol) | reaction energy (kcal/mol) |
|---|---|---|
| C1=CCC2=C(COCC2)N=1 | 34.1 ± 0.7 | 1.3 ± 0.7 |
| C#C/N=C(/CO)C(=C)C=C | 76.3 ± 0.7 | 7.3 ± 0.7 |